Calculated reactions, lowest barriers found (electronic energies, gas phase; relative to the pair in contact; products in contact; machine-learned potential)

From C=[N+]([O-])[O-].COCOCOC

| product | barrier (kJ/mol) | reaction energy (kJ/mol) |
|---|---|---|
| CC[N+](=O)[O-].COCOC[O-] | 158 ± 3 | -40 ± 3 |
| C=[N+]([O-])OC.COCOC[O-] | 328 ± 3 | 99 ± 3 |
| O=N[O-].[CH2-][O+](C)COCOC | 364 ± 9 | 262 ± 3 |

From C=[N+]([O-])[O-].O=CCCl

| product | barrier (kJ/mol) | reaction energy (kJ/mol) |
|---|---|---|
| O=[N+]([O-])CC([O-])CCl | 21 ± 2 | -24 ± 2 |
| O=CCC[N+](=O)[O-].[Cl-] | 46 ± 2 | -171 ± 3 |
| C=[N+]([O-])OCC=O.[Cl-] | 50 ± 3 | -43 ± 2 |
| C[N+](=O)[O-].[O-]/C=C\Cl | 62 ± 2 | -11 ± 3 |
| O=NCOC([O-])CCl | 102 ± 2 | -43 ± 2 |

From C=[N+]([O-])[O-].N#CCF

| product | barrier (kJ/mol) | reaction energy (kJ/mol) |
|---|---|---|
| C[N+](=O)[O-].N#C[CH-]F | 94 ± 2 | 79 ± 2 |
| O=[N+]([O-])CF.[CH2-]C#N | 216 ± 3 | 57 ± 2 |
| C=[N+]=O.N#C[CH-]F.[OH-] | 322 ± 9 | 225 ± 9 |
| C=[N+]([O-])OCF.[C-]#N | 326 ± 2 | 65 ± 2 |

From C=C[O-].CS(=O)C1=CC1

| product | barrier (kJ/mol) | reaction energy (kJ/mol) |
|---|---|---|
| C=COC1(S(C)=O)[CH-]C1 | 28 ± 3 | -8 ± 3 |
| C=COC.[O-]SC1=CC1 | 108 ± 3 | -33 ± 3 |
| C=CO/C(C=C)=S(\C)[O-] | 127 ± 3 | -105 ± 3 |
| C=CO/C(C=C)=S(/C)[O-] | 128 ± 3 | -126 ± 3 |

From BrC1=CC1.C=C[O-]

| product | barrier (kJ/mol) | reaction energy (kJ/mol) |
|---|---|---|
| BrC1=[C-]C1.C=CO | 13 ± 2 | 10 ± 2 |
| C=COC1=CC1.[Br-] | 46 ± 2 | -103 ± 2 |
| C=COC/C=[C-]/Br | 102 ± 2 | -86 ± 2 |
| C#CCOC=C.[Br-] | 129 ± 2 | -202 ± 3 |
| C=CO/C(Br)=C/[CH2-] | 194 ± 2 | -90 ± 2 |

From C1=C(Oc2ccccc2)C1.C=C[O-]

| product | barrier (kJ/mol) | reaction energy (kJ/mol) |
|---|---|---|
| C=COC1(Oc2ccccc2)[CH-]C1 | 33 ± 2 | -6 ± 2 |
| C=CO[CH-]C(=C)Oc1ccccc1 | 114 ± 2 | -80 ± 2 |